[1,5] hydrogen shift: 15 computed examples (gas phase, no zero-point energy; closed-shell steps only)

(barrier, reaction energy; kJ/mol)
NC=C=C1CCP1 | [NH3+]/C=[C-]\C1=PCC1 | 202 ± 2 | 168 ± 2
C/[O+]=C/c1ccncc1 | C[O+]=C=C1C=CNC=C1 | 488 ± 3 | 108 ± 3
C/N=C1/NOCC1=O | C=NC1=C(O)CON1 | 175 ± 2 | 48 ± 2
C=NSC(=O)C1=C(C)C1 | C=NS/C(O)=C1\CC1=C | 184 ± 3 | 39 ± 3
CC(C)=N/C(F)=C/N | C=C(C)/N=C(\F)CN | 252 ± 2 | 1 ± 2
C/C(=C\N=O)C1=C(O)CS1 | C/C(CN=O)=C1\SCC1=O | 108 ± 3 | -37 ± 3
NC1=C([SiH3])CCCC1=O | NC1=C(O)CCCC1=[SiH2] | 316 ± 3 | 118 ± 3
CO/C=C\NCS | COC/C=[NH+]\C[S-] | 146 ± 2 | 106 ± 2
CC(=C=O)C1CONS1 | C/C(=C\[O-])C1CON=[S+]1 | 155 ± 3 | 71 ± 9
NC1=C(O)CCC=N1 | NC1=NC=CCC1O | 175 ± 2 | -18 ± 2
CC1=C(F)/C(=N/S)CC1 | CC1=CCC(NS)=C1F | 400 ± 3 | 46 ± 3
C=NC#CBO | CN=C=C=BO | 243 ± 2 | 26 ± 2
C/C=C/C#CCC(O)O | C=CC=C=CCC(O)O | 350 ± 2 | 7 ± 2
CC/C(=C/C(=O)[SiH3])CO | C/C=C(\C=C(/O)[SiH3])CO | 227 ± 3 | 5 ± 3
C#C/C(COCC)=N\N | C=C=C(COCC)N=N | 171 ± 3 | 34 ± 3